Calculated reactions, lowest barriers found (gas phase, electronic energies; relative to separate molecules; products apart, ions in contact; closed-shell steps only)

**C[C@@]12C[C@@H]1SSS2**
- CC(CC=S)=S=S: Ea = 26 ± 1 kcal/mol   ΔE = 15 ± 1 kcal/mol
- CC1=CCSSS1: Ea = 42 ± 1 kcal/mol   ΔE = -10 ± 1 kcal/mol
- CC1=C(C)SSS1: Ea = 65 ± 1 kcal/mol   ΔE = -8 ± 1 kcal/mol
**CC(O)N(C)C(C)(C)O**
- CC=O.CNC(C)(C)O: Ea = 37 ± 1 kcal/mol   ΔE = 11 ± 1 kcal/mol
- CC(C)=O.CNC(C)O: Ea = 40 ± 1 kcal/mol   ΔE = 7 ± 1 kcal/mol
- C.CC(=O)N(C)C(C)O: Ea = 75 ± 1 kcal/mol   ΔE = -9 ± 1 kcal/mol
- C.CN(C=O)C(C)(C)O: Ea = 78 ± 1 kcal/mol   ΔE = -8 ± 1 kcal/mol
- C/C=N/C.CC(C)(O)O: Ea = 89 ± 1 kcal/mol   ΔE = 8 ± 1 kcal/mol
**O=C(Cl)OCF.OCC(Cl)C1=NON1**
- Cl.O=C(OCF)N1ON=C1C(Cl)CO: Ea = 24 ± 1 kcal/mol   ΔE = -5 ± 1 kcal/mol
**C=CC(C)(C)C1[BH2-][O+]1C**
- C=CC(C)(C)CBOC: Ea = 29 ± 1 kcal/mol   ΔE = -51 ± 1 kcal/mol
- C[C@@H]1C(C)(C)[C@]12[BH2-][O+]2C: Ea = 83 ± 2 kcal/mol   ΔE = 8 ± 1 kcal/mol
**FOC1CCSSO1**
- F.O=C1CCS(=S)O1: Ea = 25 ± 1 kcal/mol   ΔE = -81 ± 1 kcal/mol
- F.O=C1CCSSO1: Ea = 44 ± 2 kcal/mol   ΔE = -84 ± 1 kcal/mol
- FC1OCCSSO1: Ea = 48 ± 1 kcal/mol   ΔE = -77 ± 1 kcal/mol
**CN(O)C#CC=N**
- CN=C=C(O)C=N: Ea = 48 ± 2 kcal/mol   ΔE = -46 ± 1 kcal/mol
- C[N+]([O-])=C=CC=N: Ea = 52 ± 1 kcal/mol   ΔE = 1 ± 1 kcal/mol
- CN([O-])C#CC=[NH2+]: Ea = 53 ± 1 kcal/mol   ΔE = 7 ± 1 kcal/mol
**ClC12COC1=C=CON2**
- N=C(Cl)COC#CC=O: Ea = 9 ± 1 kcal/mol   ΔE = -56 ± 1 kcal/mol
- C=C(Cl)NOC=C=C=O: Ea = 29 ± 2 kcal/mol   ΔE = -33 ± 1 kcal/mol
- C1=CON=C2COC=12.Cl: Ea = 37 ± 1 kcal/mol   ΔE = 9 ± 1 kcal/mol
- C#CC1=C(Cl)CO1.N=O: Ea = 48 ± 1 kcal/mol   ΔE = 22 ± 1 kcal/mol
**C[SiH2]C1=CC1C[SiH3]**
- C[SiH]=C=CCC[SiH3]: Ea = 58 ± 2 kcal/mol   ΔE = 1 ± 1 kcal/mol
**C#CC[C@@H](Br)[C@@H](O)C[SiH3]**
- Br.C#C/C=C/C(O)C[SiH3]: Ea = 53 ± 1 kcal/mol   ΔE = 20 ± 1 kcal/mol
- C=C1C[C@@H](Br)[C@@H](O)C[SiH2]1: Ea = 58 ± 1 kcal/mol   ΔE = -40 ± 1 kcal/mol
- Br.C#CC/C=C(\O)C[SiH3]: Ea = 60 ± 1 kcal/mol   ΔE = 17 ± 1 kcal/mol
- C=C1C[C@@H](Br)[C@H](C[SiH3])O1: Ea = 63 ± 1 kcal/mol   ΔE = -26 ± 1 kcal/mol
- C#CCC(Br)/C=C/[SiH3].O: Ea = 67 ± 1 kcal/mol   ΔE = 15 ± 1 kcal/mol
- C=C1C[C@@H](Br)[C@@H](O)[C@@H]1[SiH3]: Ea = 70 ± 2 kcal/mol   ΔE = -29 ± 1 kcal/mol
- C#CC/C(Br)=C/C[SiH3].O: Ea = 75 ± 1 kcal/mol   ΔE = 14 ± 1 kcal/mol
- C#CCC(Br)C=O.C[SiH3]: Ea = 88 ± 1 kcal/mol   ΔE = 16 ± 1 kcal/mol
- C#CCCBr.O=CC[SiH3]: Ea = 97 ± 1 kcal/mol   ΔE = 15 ± 1 kcal/mol
**CO/C=C(\C)C(F)=C1CC1**
- COC1C(C)=C(F)C12CC2: Ea = 34 ± 1 kcal/mol   ΔE = 1 ± 1 kcal/mol
- C=C1CC(OC)C(C)=C1F: Ea = 41 ± 2 kcal/mol   ΔE = -35 ± 1 kcal/mol
- COC/C(C)=C(\F)C1=CC1: Ea = 84 ± 1 kcal/mol   ΔE = 19 ± 1 kcal/mol
**CNC(C)(C)C(C)(N)Br**
- C[NH+]1C(C)(C)C1(C)N.[Br-]: Ea = 24 ± 1 kcal/mol   ΔE = 22 ± 1 kcal/mol
- Br.C=C(N)C(C)(C)NC: Ea = 80 ± 1 kcal/mol   ΔE = 23 ± 1 kcal/mol
**C=C1[C@@H]2CP(C)C[C@@H](C)N12**
- C=CC1=NC(C)CP(C)C1: Ea = 65 ± 1 kcal/mol   ΔE = -30 ± 1 kcal/mol